Loss of carbon dioxide, calculated (gas phase, no zero-point energy; products apart; closed-shell steps only; ±3 kJ/mol)

(reaction energy; kJ/mol)
COCN(C=O)CCC(=O)O | CCN(C=O)COC.O=C=O | -9
O=C(O)CC1(S)CC1 | CC1(S)CC1.O=C=O | -19
C=CCN(C=O)CCC(=O)O | C=CCN(C=O)CC.O=C=O | -20
CCC(N)(C(=O)O)C(=O)F | CC/C(N)=C(\O)F.O=C=O | 59
O=C(O)n1ccc(=O)cc1 | O=C1C=CN=CC1.O=C=O | 56
C=C1CC1(Br)C(=O)O | C=C1CC1Br.O=C=O | -27
O=CN(CCl)CC(=O)O | CN(C=O)CCl.O=C=O | -23
C=C1CC1(Br)C(=O)O | CC1=C(Br)C1.O=C=O | 17
CCN(C=O)CCC(=O)O | CCN(C=O)CC.O=C=O | -21
CP(C)CN(C=O)CCC(=O)O | CCN(C=O)CP(C)C.O=C=O | -23
CN(C=O)CCC(=O)O | CCN(C)C=O.O=C=O | -16
C=CCCN(C=O)CCC(=O)O | C=CCCN(C=O)CC.O=C=O | -23